Isomers, calculated energies in kcal/mol (electronic energies, gas phase; best shapes found; ±0.6 kcal/mol)

isomer,energy
CC(Br)(N=O)C(=O)C=N,0.0
C/C(Br)=C1/ON/C1=N/O,36.8
C/C(Br)=C1/ONC1N=O,54.8
CC(Br)(N=O)C1=CNO1,58.3